Lowest calculated barriers found (electronic energies, gas phase; relative to separate molecules; products apart, ions in contact; machine-learned potential)

From CCS.O=CO

| product | barrier (eV) | reaction energy (eV) |
|---|---|---|
| CCSC(O)O | 1.77 ± 0.02 | 0.08 ± 0.02 |
| CCSC=O.O | 1.92 ± 0.02 | 0.07 ± 0.02 |
| CC(S)C(O)O | 3.40 ± 0.02 | -0.11 ± 0.02 |
| O.O=CCCS | 3.57 ± 0.02 | 0.39 ± 0.02 |
| CCSOCO | 3.64 ± 0.09 | 0.84 ± 0.02 |

From BP1C=NC1=C=C=N

| product | barrier (eV) | reaction energy (eV) |
|---|---|---|
| B/P=C/N=C=C=C=N | 0.73 ± 0.02 | -0.09 ± 0.03 |
| BP=C=C=C=N.C#N | 1.96 ± 0.03 | 0.11 ± 0.02 |
| BPC(=C=C=N)[N+]#[C-] | 2.30 ± 0.03 | 0.20 ± 0.02 |

From CS.O=[N+]([O-])CS

| product | barrier (eV) | reaction energy (eV) |
|---|---|---|
| CSON(O)CS | 1.45 ± 0.02 | 0.27 ± 0.02 |
| CS[N+]([O-])(O)CS | 1.65 ± 0.02 | 0.60 ± 0.02 |
| C[SH]=O.O=NCS | 2.12 ± 0.03 | 0.72 ± 0.02 |
| C=[SH+].[O-]N(O)CS | 2.26 ± 0.09 | 2.23 ± 0.09 |
| CO[N+](=O)CS.[SH-] | 2.90 ± 0.09 | 2.30 ± 0.09 |
| CON(CS)OS | 3.48 ± 0.03 | 0.85 ± 0.02 |